Computed reactant, transition state and product (gas phase, electronic energies; from a machine-learned potential, ±0.5 kcal/mol)

CC(=O)Oc1ccco1 → CC(=O)O/C=C\C=C=O

Start (Å)
C 1.5 0.9 0.7
C 1.9 2.0 -0.2
C 0.9 2.3 -1.0
O -0.2 1.4 -0.8
C 0.3 0.6 0.2
O -0.6 -0.3 0.7
C -0.7 -1.5 -0.1
C -1.8 -2.3 0.4
O -0.0 -1.7 -1.0
H 2.0 0.5 1.5
H 2.8 2.6 -0.1
H 0.7 2.9 -1.8
H -2.8 -1.8 0.3
H -1.7 -2.5 1.5
H -1.8 -3.3 -0.1

Saddle point (Å), 54.9 kcal/mol above the start
C 1.9 0.4 1.1
C 1.9 1.5 0.1
C 0.7 1.5 -0.6
O -0.1 0.5 -0.0
C 0.7 -0.3 1.0
O 0.1 -1.3 1.3
C -0.7 -1.0 -0.7
C -2.1 -1.1 -0.3
O -0.1 -1.5 -1.6
H 2.7 0.1 1.7
H 2.7 2.2 -0.0
H 0.3 2.1 -1.3
H -2.8 -0.6 -1.0
H -2.2 -0.6 0.7
H -2.4 -2.1 -0.2

Product (Å), 11.7 kcal/mol from the start
C 2.0 0.0 1.5
C 2.0 0.7 0.2
C 1.0 0.7 -0.7
O -0.1 0.1 -0.3
C 1.0 -0.7 2.0
O 0.1 -1.3 2.5
C -1.2 0.2 -1.2
C -2.4 -0.6 -0.6
O -1.2 0.8 -2.2
H 2.9 0.0 2.1
H 3.0 1.2 -0.1
H 1.0 1.2 -1.6
H -3.2 -0.4 -1.3
H -2.6 -0.3 0.4
H -2.1 -1.7 -0.6

Changing bonds at start, saddle and product (Å; atoms numbered as listed): O4–C5 1.35, 1.50, 2.67; O6–C7 1.38, 2.22, 4.15; O4–C7 2.98, 1.82, 1.36


C=CCC(=O)OCN → C=CCC(=O)O.C=N

Start (Å)
C -0.6 0.9 -1.0
C -0.5 -0.1 0.2
O -1.0 -0.0 1.2
O 0.3 -1.2 -0.2
C 0.5 -2.2 0.9
C -0.0 2.2 -0.5
C 1.0 2.8 -1.1
N -0.6 -3.0 1.1
H -1.6 1.0 -1.2
H -0.0 0.5 -1.8
H 0.7 -1.6 1.8
H 1.4 -2.7 0.6
H -0.5 2.6 0.4
H 1.5 2.4 -2.0
H 1.3 3.8 -0.7
H -0.9 -3.5 0.3
H -1.4 -2.5 1.4

Saddle point (Å), 28.6 kcal/mol above the start
C -0.8 0.9 -1.1
C -0.5 -0.3 -0.3
O -1.3 -0.5 0.7
O 0.5 -1.0 -0.6
C 0.7 -2.4 1.1
C -0.2 2.1 -0.4
C 0.9 2.8 -0.9
N -0.5 -2.7 1.3
H -1.8 1.1 -1.2
H -0.3 0.8 -2.1
H 1.1 -1.5 1.5
H 1.5 -3.1 0.8
H -0.6 2.4 0.5
H 1.4 2.5 -1.8
H 1.3 3.6 -0.3
H -0.8 -3.6 1.0
H -1.1 -1.8 1.3

Product (Å), 7.7 kcal/mol from the start
C -0.6 1.2 -1.2
C -0.3 -0.1 -0.6
O -1.0 -0.5 0.4
O 0.6 -0.9 -1.0
C 0.9 -3.4 0.8
C -0.5 2.3 -0.2
C 0.4 3.3 -0.4
N -0.1 -2.9 1.4
H -1.7 1.1 -1.6
H -0.0 1.3 -2.1
H 1.3 -2.8 -0.1
H 1.4 -4.3 1.1
H -1.1 2.3 0.6
H 1.0 3.4 -1.2
H 0.4 4.1 0.4
H -0.4 -3.4 2.2
H -0.7 -1.3 0.8

Bond lengths, start to saddle to product (Å; atoms in order): O4–C5 1.46, 2.24, 3.13; N8–H17 1.01, 1.12, 1.77; O3–H17 2.48, 1.43, 0.99